Calculated start, saddle point and product (gas phase, electronic energies; ±0.03 eV)

C[C@H]1[C@H](F)CC(=O)[C@@H]1Cl → C[C@H]1C=CC(=O)[C@@H]1Cl.F (loss of hydrogen fluoride)

17
reactant, positions in Å
C -1.518 -1.275 -0.628
C -0.394 -0.594 0.124
C 0.909 -0.464 -0.660
F 1.543 -1.690 -0.762
C 1.745 0.538 0.117
C 0.723 1.437 0.800
O 0.956 2.419 1.448
C -0.664 0.856 0.510
Cl -1.803 1.062 1.840
H -1.763 -0.718 -1.534
H -1.227 -2.283 -0.915
H -2.413 -1.335 -0.011
H -0.160 -1.145 1.040
H 0.712 -0.124 -1.678
H 2.298 0.012 0.898
H 2.453 1.111 -0.474
H -1.070 1.403 -0.347

17
transition state, 2.53 eV above the reactant
C -1.507 -0.903 -1.045
C -0.485 -0.591 0.039
C 0.915 -0.509 -0.518
F 1.875 -1.607 0.621
C 1.594 0.650 -0.063
C 0.666 1.479 0.731
O 0.890 2.531 1.269
C -0.701 0.774 0.707
Cl -1.440 0.675 2.311
H -1.475 -0.161 -1.844
H -1.326 -1.886 -1.478
H -2.508 -0.896 -0.617
H -0.499 -1.373 0.795
H 1.198 -1.086 -1.386
H 2.036 -0.352 0.700
H 2.459 1.071 -0.555
H -1.361 1.394 0.100

17
product, 0.32 eV relative to the reactant
C -1.610 -0.828 -1.111
C -0.547 -0.477 -0.080
C 0.832 -0.332 -0.669
F 2.488 -1.995 1.360
C 1.479 0.770 -0.265
C 0.614 1.551 0.646
O 0.909 2.531 1.280
C -0.765 0.876 0.606
Cl -1.496 0.762 2.212
H -1.648 -0.077 -1.899
H -1.395 -1.792 -1.570
H -2.590 -0.887 -0.641
H -0.518 -1.259 0.683
H 1.237 -1.079 -1.341
H 2.283 -1.141 1.082
H 2.477 1.080 -0.533
H -1.420 1.508 0.005

Bond lengths, start to saddle to product (Å; atoms in order): C3–F4 1.38, 1.85, 3.10; C5–H15 1.09, 1.33, 2.47; F4–H15 2.50, 1.27, 0.92